Substituent effects on [R]C=C=O with pyrrole (addition), computed (gas phase, electronic energies; relative to separate molecules; lowest routes found; ±0.8 kcal/mol)

R = trifluoromethoxy: O=C=COC(F)(F)F.c1cc[nH]c1 → O=C(COC(F)(F)F)C1C=CC=N1

| R | barrier (kcal/mol) | reaction energy (kcal/mol) |
|---|---|---|
| 2-hydroxyethyl | 36.4 | -12.6 |
| methoxy | 25.1 | -23.0 |
| trifluoromethyl | 32.5 | -14.2 |
| cyano | 30.2 | -12.4 |
| trifluoromethoxy | 22.6 | -26.1 |
| dimethylphosphino | 37.4 | -9.2 |
| 4-chlorophenyl | 37.1 | -12.4 |